Computed barriers and reaction energies (gas phase, no zero-point energy; relative to the pair in contact; products in contact; closed-shell steps only; ±0.6 kcal/mol)

C=[C:2](C)[CH2:1]N=C=[N-].N#[CH:3] → C=[CH:2]C.N#CN=[CH2:1].N#[C-:3] (loss of cyanide): broken C1–C2, H4–C3; formed C2–H4; barrier 59.7 kcal/mol, reaction energy 28.0 kcal/mol